Computed reactant, transition state and product (gas phase, electronic energies; ±3 kJ/mol)

NCS[C@@]1(Cl)OC[C@@H](N)C1=O → C=[NH2+].NC1COC(=S)C1=O.[Cl-]

20
reactant, positions in Å
N -2.06 2.18 1.24
C -2.55 0.84 1.10
S -1.98 -0.17 -0.33
C -0.39 -0.81 0.20
Cl -0.43 -1.57 1.86
O -0.02 -1.74 -0.75
C 1.42 -1.84 -0.75
C 1.88 -0.41 -0.61
N 1.91 0.26 -1.91
C 0.78 0.18 0.27
O 0.81 1.24 0.84
H -2.28 2.74 0.43
H -1.05 2.18 1.35
H -2.32 0.26 1.99
H -3.63 0.85 0.96
H 1.70 -2.29 -1.70
H 1.74 -2.46 0.09
H 2.85 -0.31 -0.13
H 2.05 1.25 -1.79
H 1.02 0.14 -2.38

20
transition state, 61 kJ/mol above the reactant
N -1.63 1.52 1.94
C -2.59 0.69 1.57
S -2.37 -0.40 -0.38
C -0.72 -0.63 -0.45
Cl 0.28 -0.88 1.93
O -0.22 -1.70 -1.00
C 1.25 -1.68 -0.95
C 1.67 -0.24 -0.75
N 2.22 0.34 -1.96
C 0.36 0.43 -0.32
O 0.16 1.62 -0.21
H -1.54 2.41 1.46
H -0.75 1.08 2.21
H -2.61 -0.25 2.09
H -3.53 1.12 1.28
H 1.59 -2.09 -1.90
H 1.52 -2.32 -0.11
H 2.39 -0.15 0.06
H 2.41 1.33 -1.80
H 1.55 0.30 -2.72

20
product, +44 kJ/mol relative to the reactant
N -1.37 1.36 2.11
C -2.49 0.79 1.93
S -2.45 -0.43 -0.80
C -0.84 -0.63 -0.78
Cl 0.47 -0.83 2.13
O -0.22 -1.74 -1.12
C 1.23 -1.64 -0.93
C 1.56 -0.17 -0.84
N 2.07 0.35 -2.11
C 0.21 0.45 -0.51
O -0.03 1.60 -0.26
H -1.24 2.34 1.90
H -0.52 0.70 2.27
H -2.54 -0.27 2.11
H -3.36 1.36 1.65
H 1.68 -2.12 -1.79
H 1.45 -2.17 -0.01
H 2.26 0.04 -0.04
H 2.16 1.35 -2.05
H 1.42 0.15 -2.86

Changing bonds at start, saddle and product (Å; atoms numbered as listed): C2–S3 1.84, 2.24, 2.99; C4–Cl5 1.83, 2.60, 3.20


CCC(C)=C=C(C)C(=N)N → CC#CC(C)CC.N#CN

24
reactant, positions in Å
C 3.05 -0.16 -0.70
C 1.79 -1.01 -0.89
C 0.55 -0.18 -1.10
C 0.46 0.64 -2.36
C -0.40 -0.16 -0.20
C -1.32 -0.13 0.75
C -2.48 -1.10 0.75
C -1.18 0.87 1.85
N -0.22 1.70 2.00
N -2.18 0.83 2.80
H 3.23 0.49 -1.55
H 3.92 -0.79 -0.57
H 2.95 0.47 0.19
H 1.92 -1.65 -1.77
H 1.65 -1.66 -0.03
H -0.50 1.14 -2.44
H 0.60 0.01 -3.23
H 1.24 1.41 -2.38
H -3.43 -0.58 0.64
H -2.50 -1.67 1.68
H -2.39 -1.79 -0.08
H 0.46 1.57 1.26
H -2.17 1.62 3.42
H -3.10 0.54 2.50

24
transition state, 225 kJ/mol above the reactant
C 3.08 0.15 -0.43
C 1.86 -0.74 -0.64
C 0.58 0.06 -0.83
C 0.56 0.99 -2.03
C -0.62 -0.60 -0.52
C -1.55 -0.68 0.31
C -2.80 -1.41 0.66
C -1.01 0.76 1.61
N 0.01 1.36 1.43
N -1.99 0.67 2.57
H 3.30 0.75 -1.31
H 3.96 -0.45 -0.21
H 2.92 0.83 0.41
H 2.02 -1.39 -1.50
H 1.73 -1.39 0.23
H -0.40 1.50 -2.11
H 0.73 0.43 -2.95
H 1.34 1.74 -1.94
H -3.67 -0.75 0.61
H -2.74 -1.82 1.66
H -2.96 -2.22 -0.04
H 0.48 0.78 0.18
H -2.02 1.48 3.16
H -2.89 0.37 2.25

24
product, +59 kJ/mol relative to the reactant
C 2.80 0.43 -0.54
C 1.51 -0.38 -0.43
C 0.25 0.46 -0.70
C 0.17 0.94 -2.15
C -0.95 -0.32 -0.36
C -1.92 -0.98 -0.09
C -3.10 -1.78 0.22
C 0.38 0.96 2.75
N 1.43 1.43 2.69
N -0.82 0.35 2.84
H 2.95 0.83 -1.54
H 3.66 -0.19 -0.29
H 2.78 1.27 0.17
H 1.53 -1.22 -1.13
H 1.44 -0.80 0.57
H -0.74 1.51 -2.32
H 0.18 0.09 -2.83
H 1.02 1.58 -2.39
H -4.01 -1.19 0.13
H -3.05 -2.18 1.23
H -3.18 -2.63 -0.47
H 0.29 1.33 -0.05
H -1.52 0.90 3.32
H -1.14 -0.01 1.94

Changing bonds at start, saddle and product (Å; atoms numbered as listed): C6–C8 1.50, 2.02, 4.14; N9–H22 1.02, 1.45, 2.97; C3–H22 2.93, 1.25, 1.09